Isomers, calculated energies in kJ/mol (electronic energies, gas phase; best shapes found)

C=C=C1CSC(F)C1  0
C=C(F)C(=C)CC=S  14 ± 2
C=C1[C@H]2C[C@H](F)S[C@@H]12  30 ± 2
C=C1[C@@H]2[C@H](F)SC[C@H]12  33 ± 2
C#CC(=C)CC(F)S  80 ± 2
C=C=C(CF)CC=S  82 ± 2

---

C=C=CC(=C)C(F)=S  0
C=C=CC(=S)C(=C)F  15 ± 2
C=C=C[C@@]12C[C@@]1(F)S2  154 ± 2

---

C=C(S)C(=O)Br  0
C=C(O)C(=S)Br  30 ± 2
O=C1CC1(S)Br  134 ± 2
C=C([O-])C(=[SH+])Br  218 ± 9

---

NC1=CC[C@@H]2CCC[C@H]12  0
CCCC1=CC=C(N)C1  54 ± 3
CCCC1C=CC=C1N  61 ± 3
CCCC1C=CC(N)=C1  61 ± 3